Computed reactions, easiest found (gas phase, electronic energies; reactants and products apart; closed-shell steps only; machine-learned potential)

reaction, barrier, reaction energy (kcal/mol)
CC[C@]1(C)C[C@@H]2C(=S)[C@@H]21>>C=CC(=S)/C=C(/C)CC,62 ± 2,-21 ± 1
CC[C@]1(C)C[C@@H]2C(=S)[C@@H]21>>CCC1(C)CC=C1C=S,70 ± 2,-14 ± 1
CC[C@]1(C)C[C@@H]2C(=S)[C@@H]21>>C[C@@H]1C(=S)[C@@H]2C[C@@]1(C)C2,84 ± 1,-30 ± 1
CB(C)O[C@H]([SiH2]N)[C@@H](C)N>>CB(C)O[Si@H](N)C[C@@H](C)N,59 ± 1,-46 ± 1
CB(C)O[C@H]([SiH2]N)[C@@H](C)N>>C/C=C(/OB(C)C)[SiH2]N.N,66 ± 1,15 ± 1
CB(C)O[C@H]([SiH2]N)[C@@H](C)N>>CB(C)O[C-]([SiH2][NH3+])C(C)N,73 ± 1,60 ± 1
CB(C)O[C@H]([SiH2]N)[C@@H](C)N>>CB(C[SiH2]N)OCC(C)N,85 ± 1,-4 ± 1
CB(C)O[C@H]([SiH2]N)[C@@H](C)N>>C.CB(C)OC(C=N)[SiH2]N,88 ± 2,18 ± 1
CB(C)O[C@H]([SiH2]N)[C@@H](C)N>>CB(C)OC[SiH2]N.CC=N,103 ± 1,23 ± 1
CC=C=C(/C(Cl)=N/C)C(C)N>>CC#C/C(=C(\Cl)NC)C(C)N,47 ± 1,5 ± 1
CC=C=C(/C(Cl)=N/C)C(C)N>>CC=N.CCC#C/C(Cl)=N/C,53 ± 1,24 ± 1
CC=C=C(/C(Cl)=N/C)C(C)N>>C=N/C(Cl)=C(/C=C\C)C(C)N,83 ± 1,-5 ± 1
C=C(O)C1PS1.S=C1C=NC1>>O=C(C[C@]1(S)C=NC1)[C@@H]1PS1,10 ± 1,-30 ± 1
C=C(O)C1PS1.S=C1C=NC1>>O=C(C[C@H]1NCC1=S)[C@@H]1PS1,12 ± 1,-32 ± 1
C=C(O)C1PS1.S=C1C=NC1>>C=C(O)[C@H]1SP1[C@@H]1NCC1=S,20 ± 1,-26 ± 1
C=C(O)C1PS1.S=C1C=NC1>>O[C@H](C[C@@H]1N=CC1=S)[C@H]1PS1,32 ± 1,-23 ± 1
C=C(O)C1PS1.S=C1C=NC1>>C=C(O[C@]1(S)C=NC1)[C@@H]1PS1,34 ± 1,-8 ± 1
C=NC1(C)CP1C>>C=PC/C(C)=N\C,28 ± 1,0 ± 1
C=NC1(C)CP1C>>CC1=NCP(C)C1,32 ± 2,-30 ± 1
C=NC1(C)CP1C>>C=N/C(C)=C\PC,45 ± 2,-1 ± 1
N/N=C1\SCOCC1O>>NN[C]SCOCC=O,50 ± 1,45 ± 1
N/N=C1\SCOCC1O>>C=[O+]CC(O)/C([S-])=N/N,63 ± 2,62 ± 2
N/N=C1\SCOCC1O>>N=N[C-]1[SH+]COCC1O,64 ± 1,58 ± 1
N/N=C1\SCOCC1O>>COCC(O)C(=S)N=N,72 ± 1,30 ± 1
N/N=C1\SCOCC1O>>N/N=C1/C=COCS1.O,76 ± 1,7 ± 1
N/N=C1\SCOCC1O>>N/N=C\SCOCC=O,93 ± 1,19 ± 1
N/N=C1\SCOCC1O>>COCS/C(C=O)=N\N,98 ± 1,12 ± 1